Calculated reaction energies (gas phase, no zero-point energy; relative to separate molecules; products apart, ions in contact; closed-shell steps only)

reaction, reaction energy (eV)
CC1=N[C@@H]2N[C@@H]2C1>>C=C(C)/N=C\C=N,0.28 ± 0.02
CC1=N[C@@H]2N[C@@H]2C1>>CC1C=CNC=N1,-0.68 ± 0.02
CC1=N[C@@H]2N[C@@H]2C1>>CC1=CC(N)C=N1,-0.37 ± 0.02
CC1=N[C@@H]2N[C@@H]2C1>>CC1=NC=NCC1,-0.68 ± 0.02
CC1=N[C@@H]2N[C@@H]2C1>>CC1CC=NC=N1,-0.51 ± 0.02
CC1=N[C@@H]2N[C@@H]2C1>>C=C1C[C@H]2N[C@H]2N1,0.26 ± 0.02
CC/C=N/CC(=S)OCO>>C=O.CC/C=N/CC(=O)S,0.55 ± 0.03
CC/C=N/CC(=S)OCO>>CC/C=N/CC=S.O=CO,0.28 ± 0.03
CC/C=N/CC(=S)OCO>>C/C=C/NCC(=S)OCO,0.20 ± 0.03
C/C=C\C/N=N/C>>C=CC1CN1NC,0.88 ± 0.02
C/C=C\C/N=N/C>>C=NN1CC1CC,0.43 ± 0.02
C/C=C\C/N=N/C>>C/C=C\C=N/NC,-0.14 ± 0.02
C/C=C\C/N=N/C>>CC1CC=NN1C,-0.91 ± 0.02
C/C=C\C/N=N/C>>C=CC.C=NN=C,0.85 ± 0.02
N=C/C=C(/S)Cl.Nc1noc(=O)o1>>N=c1oc(=O)on1C(N)/C=C(/S)Cl,-0.15 ± 0.04
N=C/C=C(/S)Cl.Nc1noc(=O)o1>>N=C[C@@H](C(=S)Cl)[C@]1(N)NOC(=O)O1,-0.24 ± 0.04
N=C/C=C(/S)Cl.Nc1noc(=O)o1>>N=C[C@@H](C(=S)Cl)[C@@]1(N)NOC(=O)O1,-0.32 ± 0.04
N=C/C=C(/S)Cl.Nc1noc(=O)o1>>N=C[C@@H](C(=S)Cl)[C@@]1(O)ON=C(N)O1,-0.04 ± 0.04
C/C(F)=C\S.CC1BS1>>C[C@@H]1SB1[C@H](S)[C@@H](C)F,-1.47 ± 0.03
CCC(C)(CC)N(C)N>>C=NC(C)(CC)CC.N,-0.47 ± 0.03
CCC(C)(CC)N(C)N>>C=C(CC)N(C)N.CC,0.74 ± 0.03
CCC(C)(CC)N(C)N>>CCC(C)CC.CN=N,0.50 ± 0.03
C=C1CC(=C(C)C)C1>>C=C1C[C@@H]2[C@H]1C2(C)C,0.34 ± 0.01
C=C1CC(=C(C)C)C1>>C#CCC(C)=C(C)C,0.38 ± 0.01
CCOC1(SC)C=CNC1>>CCOc1cc[nH]c1.CS,0.12 ± 0.03
CCOC1(SC)C=CNC1>>C=S.CCOC1=CCNC1,1.29 ± 0.03
CCOC1(SC)C=CNC1>>CC=O.CSC1=CCNC1,0.49 ± 0.03
C/C=C1/O[C@@H](N)[C@]1(C)NO>>C/C=C(/O)C(C)(C=N)NO,-0.03 ± 0.03
C/C=C1/O[C@@H](N)[C@]1(C)NO>>CCC(=O)C(C)(C=N)NO,-0.62 ± 0.03
CC1(S)C=NC1.CSC1CCN1>>CS[C@@H]1CCN1[C@H]1NC[C@]1(C)S,-0.86 ± 0.04
CCSC1(F)CC=CN1>>CCSc1ccc[nH]1.F,-0.35 ± 0.03
CCSC1(F)CC=CN1>>CCSC1=NC=CC1.F,0.16 ± 0.03
CCSC1(F)CC=CN1>>CCS.FC1=NC=CC1,0.72 ± 0.03
CCSC1(F)CC=CN1>>CCS.Fc1ccc[nH]1,0.38 ± 0.03
CCSC1(F)CC=CN1>>CCSC1=CCC=N1.F,0.35 ± 0.03
CCSC1(F)CC=CN1>>C[C@@H]1S[C@@]2(F)CC[C@@H]1N2,-0.56 ± 0.03
COC[N+]#CC(C)(C)C>>C=O.C=[N+]=CC(C)(C)C,0.53 ± 0.03
COC[N+]#CC(C)(C)C>>COC[N+]#CCC(C)C,0.10 ± 0.03
COC[N+]#CC(C)(C)C>>C=O.C[N+]#CC(C)(C)C,-0.09 ± 0.03
COC[N+]#CC(C)(C)C>>CC(C)=C=NC[O+](C)C,1.74 ± 0.03